Calculated reaction energies (electronic energies, gas phase; relative to separate molecules; products apart, ions in contact; closed-shell steps only; from a machine-learned potential)

CNC(=C=S)C(N)(O)CO
→ C/[NH+]=C(\C=S)C(N)(O)C[O-]: ΔE 121 ± 3 kJ/mol  ([1,5] hydrogen shift)
→ CNC(=C=S)C(=O)CO.N: ΔE 20 ± 3 kJ/mol  (loss of ammonia)
→ C=N.NC(O)(C#CS)CO: ΔE 140 ± 3 kJ/mol
→ CNC(=C=S)C(=N)CO.O: ΔE 55 ± 3 kJ/mol  (loss of water)

N[C@H]1C=CC[C@]1(S)Br
→ Br.NC1C=CCC1=S: ΔE 57 ± 2 kJ/mol  (loss of hydrogen bromide)
→ [Br-].[NH3+]C1C=CC=C1S: ΔE 5 ± 3 kJ/mol  (loss of bromide)
→ N[C@H]1C[C@@H]2C[C@@]1(Br)S2: ΔE 6 ± 2 kJ/mol
→ NC1C=CC=C1Br.S: ΔE 77 ± 2 kJ/mol  (loss of hydrogen sulfide)
→ S[C@]1(Br)CC[C@@H]2N[C@@H]21: ΔE 31 ± 2 kJ/mol

CC(O)(O)N=O.NOC1=NCC1
→ CC(O)(N=O)OC1=NCC1.NO: ΔE 3 ± 4 kJ/mol

CC(=O)CC(O)(F)F
→ C=C(C)O.O=C(F)F: ΔE 107 ± 2 kJ/mol
→ CC(=O)CC(=O)F.F: ΔE 37 ± 2 kJ/mol  (loss of hydrogen fluoride)
→ CC(=O)/C=C(/O)F.F: ΔE 115 ± 2 kJ/mol  (loss of hydrogen fluoride)
→ C/C(O)=C\C(O)(F)F: ΔE 56 ± 2 kJ/mol  ([1,3] hydrogen shift)
→ C=C(O)CC(O)(F)F: ΔE 58 ± 2 kJ/mol  ([1,3] hydrogen shift)

C=C=CNN.NC1=C(O)CC1
→ C=C[C@H](NN)[C@@]1(O)CCC1=N: ΔE -167 ± 3 kJ/mol  (addition)
→ C=C(/C=N\N)[C@]1(N)CC[C@H]1O: ΔE -207 ± 3 kJ/mol  (addition)
→ C#C[C@H](NN)[C@@]1(O)CC[C@@H]1N: ΔE -100 ± 3 kJ/mol  (addition)

CO[C@H](CCP)[C@@H](N)O
→ COC(C=O)CCP.N: ΔE 60 ± 3 kJ/mol  (loss of ammonia)
→ COC(C=N)CCP.O: ΔE 63 ± 3 kJ/mol  (loss of water)
→ CO/C(=C/N)CCP.O: ΔE 68 ± 3 kJ/mol  (loss of water)
→ CO.NC(O)/C=C/CP: ΔE 84 ± 3 kJ/mol  (loss of methanol)
→ CO/C(=C\O)CCP.N: ΔE 80 ± 3 kJ/mol  (loss of ammonia)
→ CO.N/C(O)=C\CCP: ΔE 62 ± 3 kJ/mol  (loss of methanol)
→ CO[C-](CCP)C([NH3+])O: ΔE 290 ± 3 kJ/mol  ([1,3] hydrogen shift)

CC1=CCCC=C1C
→ CC1=C(C)CCC=C1: ΔE 2 ± 1 kJ/mol  ([1,5] hydrogen shift)
→ CC1=C(C)[C@H]2C[C@H]2C1: ΔE 44 ± 1 kJ/mol

C#CN(C)PN.C/N=C(\P)CN
→ C=NC(P)(/C=C/N(C)PN)CN: ΔE -156 ± 4 kJ/mol  (addition)